Calculated start, saddle point and product (gas phase, no zero-point energy; ±3 kJ/mol)

C=COC1OCCC/C1=C\S → O=CCC(S)C1=COCCC1 ([3,3] sigmatropic shift)

23
reactant, positions in Å
C -1.38 -2.60 -0.76
C -0.06 -2.43 -0.91
O 0.64 -1.27 -0.98
C -0.10 -0.04 -1.03
O 0.71 0.87 -1.69
C 1.57 1.66 -0.85
C 1.97 0.94 0.42
C 0.72 0.67 1.26
C -0.45 0.40 0.36
C -1.72 0.60 0.70
S -2.19 1.12 2.32
H -1.75 -3.61 -0.74
H -2.08 -1.80 -0.63
H 0.61 -3.27 -0.99
H -0.98 -0.19 -1.65
H 1.06 2.60 -0.60
H 2.43 1.90 -1.47
H 2.68 1.56 0.97
H 2.47 0.01 0.16
H 0.89 -0.17 1.94
H 0.49 1.54 1.88
H -2.53 0.42 0.01
H -3.48 1.31 2.04

23
transition state, 119 kJ/mol above the reactant
C -1.57 -2.21 -0.30
C -0.22 -2.09 -0.49
O 0.32 -1.37 -1.40
C -0.24 0.69 -1.26
O 0.82 1.25 -1.82
C 1.83 1.73 -0.92
C 2.00 0.80 0.26
C 0.70 0.75 1.05
C -0.47 0.63 0.12
C -1.69 0.13 0.53
S -2.05 0.04 2.24
H -1.96 -2.82 0.51
H -2.26 -1.91 -1.09
H 0.44 -2.52 0.28
H -1.03 0.50 -1.96
H 1.54 2.73 -0.59
H 2.73 1.80 -1.53
H 2.83 1.15 0.88
H 2.25 -0.19 -0.12
H 0.71 -0.11 1.73
H 0.60 1.64 1.68
H -2.53 0.14 -0.14
H -3.24 -0.56 2.10

23
product, -63 kJ/mol relative to the reactant
C -1.38 -1.89 0.03
C -0.22 -2.56 0.73
O 0.62 -3.21 0.15
C -0.56 1.16 -1.30
O 0.37 1.97 -1.87
C 1.51 2.24 -1.05
C 2.00 0.99 -0.36
C 0.91 0.45 0.56
C -0.40 0.45 -0.18
C -1.55 -0.39 0.30
S -1.84 -0.01 2.07
H -2.29 -2.41 0.36
H -1.27 -2.05 -1.04
H -0.19 -2.44 1.82
H -1.47 1.15 -1.87
H 1.22 2.99 -0.30
H 2.25 2.67 -1.71
H 2.91 1.21 0.20
H 2.25 0.24 -1.12
H 1.17 -0.56 0.89
H 0.84 1.06 1.46
H -2.45 -0.07 -0.24
H -2.92 -0.80 2.21

Bond lengths, start to saddle to product (Å; atoms in order): O3–C4 1.43, 2.14, 4.75; C1–C10 3.54, 2.49, 1.54


N[C@@H](S)[C@H]1NOCO1 → [NH3+][C@@H]([S-])[C@H]1NOCO1 ([1,3] hydrogen shift)

16
reactant, positions in Å
N -1.88 0.61 -1.34
C -0.79 -0.33 -1.13
S 0.63 0.09 -2.18
C -0.39 -0.46 0.34
N 0.66 -1.42 0.59
O 1.22 -0.91 1.80
C 1.25 0.49 1.59
O 0.09 0.80 0.84
H -1.63 1.51 -0.94
H -2.71 0.29 -0.86
H -1.11 -1.31 -1.48
H 0.92 1.22 -1.52
H -1.27 -0.74 0.92
H 1.37 -1.28 -0.13
H 1.21 0.98 2.56
H 2.14 0.77 1.02

16
transition state, 117 kJ/mol above the reactant
N -1.37 0.91 -1.29
C -0.66 -0.39 -1.05
S 0.79 -0.09 -2.11
C -0.39 -0.57 0.44
N 0.71 -1.47 0.68
O 1.28 -0.94 1.88
C 1.23 0.45 1.65
O -0.02 0.68 1.03
H -1.30 1.51 -0.48
H -2.33 0.82 -1.60
H -1.28 -1.21 -1.41
H -0.38 1.10 -2.11
H -1.28 -0.92 0.95
H 1.41 -1.29 -0.05
H 1.27 0.96 2.61
H 2.04 0.76 0.98

16
product, 65 kJ/mol relative to the reactant
N -1.27 0.95 -1.29
C -0.49 -0.37 -1.16
S 1.04 -0.12 -2.01
C -0.39 -0.58 0.36
N 0.65 -1.53 0.69
O 1.15 -0.99 1.92
C 1.16 0.39 1.68
O -0.06 0.65 1.01
H -0.73 1.61 -0.72
H -2.24 0.92 -0.97
H -1.13 -1.13 -1.60
H -1.19 1.22 -2.26
H -1.35 -0.92 0.78
H 1.39 -1.37 -0.01
H 1.18 0.91 2.63
H 2.00 0.67 1.03

Changing bonds at start, saddle and product (Å; atoms numbered as listed): S3–H12 1.34, 1.66, 2.61; N1–H12 2.87, 1.30, 1.02


C=C1CC(Cl)N=N1 → C=C1C=CN=N1.Cl (loss of hydrogen chloride)

12
reactant, positions in Å
C -1.19 -0.34 1.66
C -0.41 0.09 0.68
C 0.36 -0.66 -0.37
C 0.91 0.49 -1.21
Cl 0.18 0.59 -2.82
N 0.54 1.74 -0.48
N -0.17 1.49 0.51
H -1.64 0.37 2.33
H -1.39 -1.40 1.80
H 1.17 -1.24 0.07
H -0.26 -1.33 -0.96
H 1.99 0.48 -1.35

12
transition state, 231 kJ/mol above the reactant
C -1.18 -0.35 1.68
C -0.33 0.10 0.74
C 0.54 -0.58 -0.22
C 1.17 0.52 -0.86
Cl -0.42 0.08 -2.85
N 0.65 1.73 -0.40
N -0.21 1.49 0.52
H -1.73 0.36 2.27
H -1.31 -1.41 1.86
H 1.04 -1.52 -0.03
H -0.12 -0.70 -1.26
H 1.98 0.53 -1.57

12
product, 38 kJ/mol relative to the reactant
C -1.17 -0.37 1.58
C -0.20 0.15 0.81
C 0.82 -0.48 0.00
C 1.49 0.56 -0.54
Cl -1.40 -0.65 -2.90
N 0.92 1.80 -0.10
N -0.05 1.56 0.68
H -1.84 0.30 2.10
H -1.31 -1.43 1.68
H 1.00 -1.53 -0.12
H -0.49 -0.23 -2.11
H 2.33 0.58 -1.21

Bond lengths, start to saddle to product (Å; atoms in order): C3–H11 1.09, 1.24, 2.50; C4–Cl5 1.78, 2.58, 3.92; Cl5–H11 2.72, 1.80, 1.28